Calculated reaction energies (gas phase, electronic energies; reactants and products apart; closed-shell steps only; from a machine-learned potential)

reaction, reaction energy (kJ/mol)
C/C(=C/C1CC1)C1CC1 >> C/C=C/C(C)=C\C1CC1  -49 ± 2
C/C(=C/C1CC1)C1CC1 >> CC/C=C/C(C)=C1CC1  -7 ± 2
C/C(=C/C1CC1)C1CC1 >> CC/C=C(\C)C=C1CC1  0 ± 2
C/C(=C/C1CC1)C1CC1 >> C=C(C)/C(C)=C\C1CC1  -38 ± 2
CSC(N)/C(O)=C/CF >> CS.[NH2+]=C/C([O-])=C/CF  135 ± 3
CSC(N)/C(O)=C/CF >> CSC=N.O/C=C\CF  81 ± 3
CSC(N)/C(O)=C/CF >> CSCN.O=C=CCF  86 ± 3
C=C/C(=C\CCl)C1CC1 >> C/C=C(\C=C/Cl)C1CC1  2 ± 3
C=C/C(=C\CCl)C1CC1 >> C=CC(Cl)(C=C)C1CC1  18 ± 3
C=C/C(=C\CCl)C1CC1 >> ClCC1CC=C1C1CC1  26 ± 3
C=C/C(=C\CCl)C1CC1 >> C=C/C=C(/C=C)CCCl  -49 ± 3
C=C/C(=C\CCl)C1CC1 >> Cl/C=C/C1(C2CC2)CC1  38 ± 3
OC1=C(S)C1.OC1=CCSC1 >> O=C1CSC[C@H]1[C@@]1(O)C[C@@H]1S  -247 ± 3
OC1=C(S)C1.OC1=CCSC1 >> O=C1CCSC1.OC1=C(S)C1  -42 ± 3
OC1=C(S)C1.OC1=CCSC1 >> O[C@H]1CSC[C@@H]1[C@]1(O)CC1=S  -161 ± 3
OC1=C(S)C1.OC1=CCSC1 >> O[C@H]1C[C@]1(S)[C@@]1(O)C=CSC1  -199 ± 3
OC1=C(S)C1.OC1=CCSC1 >> OC1(OC2=C(S)C2)CCSC1  -89 ± 3
O=C=C=C=COC1CNS1 >> O=C=C=C=C/[O+]=C/CN[S-]  130 ± 9
O=C=C=C=COC1CNS1 >> [O-]C#C/C=C/OC1C=[NH+]S1  130 ± 9
[BH3-][N+]#CCCCl >> B/N=C\CCCl  -85 ± 2
[BH3-][N+]#CCCCl >> ClCCC1=[NH+][BH2-]1  36 ± 2
[BH3-][N+]#CCCCl >> Cl.[BH3-][N+]#CC=C  71 ± 2
[BH3-][N+]#CCCCl >> [BH3-][N+]#CC(C)Cl  12 ± 2